Easiest reactions found, calculated (electronic energies, gas phase; products apart; closed-shell steps only; from a machine-learned potential)

Reactant: CNC(OC)OC(C)C
Product: C/N=C/OC.CC(C)O
Reaction energy: 8.6 ± 0.6 kcal/mol
Barrier: 49.2 ± 0.6 kcal/mol

Reactant: CNC(OC)OC(C)C
Product: CC(C)OC=O.CNC
Reaction energy: -4.4 ± 0.6 kcal/mol
Barrier: 65.8 ± 0.6 kcal/mol

Reactant: CNC(OC)OC(C)C
Product: C=CC.CNC(O)OC
Reaction energy: 16.5 ± 0.6 kcal/mol
Barrier: 70.8 ± 0.6 kcal/mol

Reactant: CNC(OC)OC(C)C
Product: CNC=O.COC(C)C
Reaction energy: -2.9 ± 0.6 kcal/mol
Barrier: 73.0 ± 0.6 kcal/mol

Reactant: CNC(OC)OC(C)C
Product: CNC(C)C.COC=O
Reaction energy: -2.3 ± 0.6 kcal/mol
Barrier: 74.5 ± 0.6 kcal/mol

Reactant: CNC(OC)OC(C)C
Product: CCC.CNC(=O)OC
Reaction energy: -21.0 ± 0.6 kcal/mol
Barrier: 92.6 ± 2.1 kcal/mol


Reactant: NC1CC(O)=C1Br
Product: C=C(O)/C(Br)=C/N
Reaction energy: -11.8 ± 0.5 kcal/mol
Barrier: 24.0 ± 0.5 kcal/mol

Reactant: NC1CC(O)=C1Br
Product: C=C(O)/C(Br)=C\N
Reaction energy: -8.7 ± 0.5 kcal/mol
Barrier: 38.5 ± 0.5 kcal/mol

Reactant: NC1CC(O)=C1Br
Product: [NH3+]C1CC([O-])=C1Br
Reaction energy: 26.9 ± 0.5 kcal/mol
Barrier: 57.6 ± 0.5 kcal/mol

Reactant: NC1CC(O)=C1Br
Product: N.O=C1CC=C1Br
Reaction energy: 7.3 ± 0.5 kcal/mol
Barrier: 57.6 ± 0.6 kcal/mol

Reactant: NC1CC(O)=C1Br
Product: CC(N)C(Br)=C=O
Reaction energy: -5.3 ± 0.5 kcal/mol
Barrier: 77.3 ± 0.6 kcal/mol


Reactant: CNC1=C=NNCS1
Product: C=N.CNC(=S)C#N
Reaction energy: -40.8 ± 0.6 kcal/mol
Barrier: 7.6 ± 0.6 kcal/mol

Reactant: CNC1=C=NNCS1
Product: C/N=C1/C=NNCS1
Reaction energy: -40.0 ± 0.6 kcal/mol
Barrier: 26.2 ± 0.6 kcal/mol

Reactant: CNC1=C=NNCS1
Product: C=S.CNC#CN=N
Reaction energy: 37.8 ± 0.6 kcal/mol
Barrier: 50.6 ± 0.6 kcal/mol


Reactant: CCC(C)(C=O)C(C)C
Product: C=CC.CC/C(C)=C/O
Reaction energy: 31.2 ± 0.4 kcal/mol
Barrier: 57.5 ± 0.4 kcal/mol

Reactant: CCC(C)(C=O)C(C)C
Product: C/C=C(\C)C(C)C.C=O
Reaction energy: 29.3 ± 0.4 kcal/mol
Barrier: 76.8 ± 0.4 kcal/mol

Reactant: CCC(C)(C=O)C(C)C
Product: C=C(CC)C(C)C.C=O
Reaction energy: 30.4 ± 0.4 kcal/mol
Barrier: 79.0 ± 0.4 kcal/mol

Reactant: CCC(C)(C=O)C(C)C
Product: CC.CC(=C=O)C(C)C
Reaction energy: 21.8 ± 0.4 kcal/mol
Barrier: 83.7 ± 0.4 kcal/mol